Isomers, calculated energies in kJ/mol (gas phase, electronic energies; best shapes found; machine-learned potential, ±2 kJ/mol)

O=C(S)Cc1ccc(Cl)cc1  0
OC(=S)Cc1ccc(Cl)cc1  8
O=CC(S)c1ccc(Cl)cc1  53

CC(C)(C)CC(=O)S  0
CC(C)(C)CC(O)=S  10
CC(C)(C)C(=O)CS  31
CC(C)(C)/C=C(\O)S  92

CN(C)C(C)(S)NC(=O)O  0
C[NH+](C)C(C)([S-])NC(=O)O  22
CN(C)C(C)(S)N=C(O)O  62

CC[C@H](C)[C@@H](P)S  0
CC[C@@H](P)[C@H](C)S  3
CCC(C)C1[PH3]S1  115